Easiest reactions found, calculated (gas phase, no zero-point energy; reactants and products apart; closed-shell steps only; from a machine-learned potential)

{
 "reactant": "O=C(/C=C/B(O)O)OCCO",
 "reactions_kcal_mol": [
  {
   "product": "OB(O)/C=C/C1(O)OCCO1",
   "barrier": 46.3,
   "reaction_energy": 9.5,
   "error": 0.8
  },
  {
   "product": "C=CO.O=C(O)/C=C/B(O)O",
   "barrier": 56.1,
   "reaction_energy": 11.7,
   "error": 0.8
  },
  {
   "product": "C=COC(=O)/C=C/B(O)O.O",
   "barrier": 76.4,
   "reaction_energy": 15.4,
   "error": 0.8,
   "type": "loss of water"
  },
  {
   "product": "OCCOC(O)=C=CB(O)O",
   "barrier": 81.0,
   "reaction_energy": 42.6,
   "error": 0.8,
   "type": "[1,3] hydrogen shift"
  },
  {
   "product": "C=O.COC(=O)/C=C/B(O)O",
   "barrier": 116.7,
   "reaction_energy": 20.7,
   "error": 0.8,
   "type": "loss of formaldehyde"
  }
 ]
}

{
 "reactant": "CC[C@H](N[SiH3])[C@@H](O)[C@](C)(O)Cl",
 "reactions_kcal_mol": [
  {
   "product": "CC[C@H](N[SiH3])[C@@H](O)C(C)=O.Cl",
   "barrier": 32.5,
   "reaction_energy": 6.2,
   "error": 0.8,
   "type": "loss of hydrogen chloride"
  },
  {
   "product": "CC(O)(Cl)CO.CC/C=N/[SiH3]",
   "barrier": 109.5,
   "reaction_energy": 20.3,
   "error": 0.8
  }
 ]
}

{
 "reactant": "CO/C(=C\\O)N=C=S",
 "reactions_kcal_mol": [
  {
   "product": "COC1=NC(=S)C1O",
   "barrier": 35.1,
   "reaction_energy": 12.3,
   "error": 0.6,
   "type": "ring closure (ring of 4)"
  },
  {
   "product": "C=O.OC=C=NC=S",
   "barrier": 67.9,
   "reaction_energy": 50.8,
   "error": 0.6,
   "type": "loss of formaldehyde"
  },
  {
   "product": "O/C=C1/N=C(S)CO1",
   "barrier": 73.1,
   "reaction_energy": -5.2,
   "error": 0.6
  }
 ]
}

{
 "reactant": "CC(=O)/C=C(\\[O-])CC1CC1",
 "reactions_kcal_mol": [
  {
   "product": "[CH2-][C@H]1CC(=O)[C@H](C(C)=O)C1",
   "barrier": 56.0,
   "reaction_energy": 35.8,
   "error": 0.5,
   "type": "[1,5] shift of a group"
  },
  {
   "product": "[CH2-]C[C@H]1CC(=O)[C@@H]1C(C)=O",
   "barrier": 63.2,
   "reaction_energy": 57.9,
   "error": 0.7
  },
  {
   "product": "[CH2-]C[C@H]1CC(=O)[C@H]1C(C)=O",
   "barrier": 69.5,
   "reaction_energy": 58.2,
   "error": 0.7
  },
  {
   "product": "CC(=O)C1CC[CH-]CC1=O",
   "barrier": 71.5,
   "reaction_energy": 28.3,
   "error": 2.0,
   "type": "[1,4] shift of a group"
  }
 ]
}

{
 "reactant": "N=C=CC(=O)Cl.[SiH2-]C1C=[O+]1",
 "reactions_kcal_mol": [
  {
   "product": "N=C/C=C(\\Cl)O[SiH-]C1C=[O+]1",
   "barrier": 52.5,
   "reaction_energy": -39.3,
   "error": 2.1,
   "type": "addition"
  }
 ]
}

{
 "reactant": "CC1SNC1=N.FCC1=NNC1",
 "reactions_kcal_mol": [
  {
   "product": "C[C@H]1SN[C@@]1(N)N1NC=C1CF",
   "barrier": 35.1,
   "reaction_energy": -8.4,
   "error": 0.8,
   "type": "addition"
  },
  {
   "product": "C[C@H]1SN[C@H]1N[C@]1(CF)CN=N1",
   "barrier": 38.8,
   "reaction_energy": -10.5,
   "error": 0.9,
   "type": "addition"
  },
  {
   "product": "CC(SN)C(=N)N1CC(CF)=N1",
   "barrier": 46.7,
   "reaction_energy": -28.4,
   "error": 0.8
  }
 ]
}

{
 "reactant": "ON1CC[SiH2]/C1=C\\F",
 "reactions_kcal_mol": [
  {
   "product": "[O-][N+]1=C(CF)[SiH2]CC1",
   "barrier": 29.3,
   "reaction_energy": -10.5,
   "error": 0.6,
   "type": "[1,4] hydrogen shift"
  },
  {
   "product": "O[SiH2]CCN=C=CF",
   "barrier": 44.4,
   "reaction_energy": -36.8,
   "error": 0.6
  },
  {
   "product": "OC(F)C1=NCC[SiH2]1",
   "barrier": 45.1,
   "reaction_energy": -46.1,
   "error": 0.6,
   "type": "[1,3] shift of a group"
  }
 ]
}

{
 "reactant": "CC/C=C/C(=O)OCS(C)(=O)=O",
 "reactions_kcal_mol": [
  {
   "product": "CC/C=C/C(=O)OC=S(C)(=O)O",
   "barrier": 64.9,
   "reaction_energy": 48.8,
   "error": 0.8,
   "type": "[1,3] hydrogen shift"
  },
  {
   "product": "C=S1(=O)COC(O)(/C=C/CC)O1",
   "barrier": 67.4,
   "reaction_energy": 57.2,
   "error": 0.9
  },
  {
   "product": "C=S1(=O)COC(=O)CC(CC)O1",
   "barrier": 77.1,
   "reaction_energy": 45.5,
   "error": 0.8
  }
 ]
}